Computed reactant, transition state and product (gas phase, electronic energies; ±0.6 kcal/mol)

CC(=O)C/C=C/CF → C[C@]1(O)C[C@H]1/C=C\F

Start (Å)
C -0.101 -0.614 -0.203
C 0.928 -1.012 -0.948
C 1.966 -1.983 -0.498
C -1.116 0.384 -0.677
C -0.969 1.728 0.020
C -1.074 1.736 1.522
O -0.777 2.740 -0.615
F 1.739 -2.396 0.802
H -0.207 -1.012 0.798
H 1.056 -0.629 -1.954
H 2.958 -1.529 -0.532
H 1.972 -2.871 -1.131
H -1.024 0.557 -1.747
H -2.122 0.009 -0.468
H -0.263 1.151 1.956
H -1.025 2.757 1.887
H -2.010 1.271 1.834

Saddle point (Å), 58.5 kcal/mol above the start
C -0.648 -0.919 -0.345
C 0.501 -1.162 -1.083
C 1.774 -1.075 -0.509
C -1.451 0.282 -0.740
C -0.371 0.903 0.101
C -0.617 1.107 1.571
O 0.750 1.309 -0.388
F 1.891 -1.385 0.815
H -0.752 -1.324 0.650
H 0.504 -0.874 -2.131
H 1.511 0.305 -0.511
H 2.681 -1.312 -1.053
H -1.375 0.531 -1.792
H -2.458 0.362 -0.347
H 0.254 0.796 2.144
H -0.772 2.173 1.746
H -1.495 0.568 1.919

Product (Å), 18.1 kcal/mol from the start
C -0.206 -0.556 -0.042
C 0.824 -1.092 -0.941
C 1.478 -2.230 -0.751
C -1.362 0.236 -0.643
C -0.325 0.942 0.149
C -0.648 1.477 1.513
O 0.521 1.757 -0.614
F 1.243 -3.013 0.320
H -0.434 -1.163 0.822
H 1.079 -0.527 -1.826
H 1.385 1.761 -0.192
H 2.231 -2.639 -1.404
H -1.330 0.384 -1.713
H -2.343 0.109 -0.214
H 0.257 1.567 2.117
H -1.108 2.462 1.430
H -1.335 0.811 2.034

Changing bonds at start, saddle and product (Å; atoms numbered as listed): C3–H11 1.09, 1.40, 4.03; C1–C5 2.51, 1.90, 1.51; O7–H11 5.67, 1.27, 0.96


CC(=O)C/C=C\CC=O → CC1=CC=CCC(O)O1

Start (Å)
C -1.109 0.992 0.929
C -1.947 0.367 0.097
C -1.650 -0.641 -0.972
C -0.544 -0.334 -1.940
O 0.194 0.620 -1.896
C 0.386 0.923 1.012
C 1.048 -0.418 0.778
C 2.509 -0.363 0.424
O 0.456 -1.472 0.881
H -1.567 1.680 1.630
H -2.998 0.598 0.221
H -2.542 -0.827 -1.578
H -1.389 -1.606 -0.526
H -0.430 -1.085 -2.743
H 0.832 1.639 0.319
H 0.708 1.234 2.010
H 3.037 0.344 1.064
H 2.951 -1.351 0.506
H 2.599 -0.001 -0.602

Saddle point (Å), 28.9 kcal/mol above the start
C -1.042 0.884 1.013
C -1.987 0.222 0.331
C -1.807 -0.594 -0.911
C -0.481 -0.407 -1.573
O -0.013 0.765 -1.740
C 0.413 0.925 0.750
C 1.134 -0.253 0.439
C 2.610 -0.351 0.685
O 0.578 -1.191 -0.203
H -1.367 1.478 1.859
H -3.004 0.300 0.693
H -2.558 -0.289 -1.650
H -1.971 -1.654 -0.715
H -0.155 -1.171 -2.278
H 0.309 1.153 -0.600
H 0.963 1.676 1.299
H 2.991 0.501 1.240
H 2.808 -1.264 1.245
H 3.128 -0.432 -0.270

Product (Å), -4.7 kcal/mol from the start
C -0.946 1.112 0.977
C -1.904 0.521 0.241
C -1.643 -0.686 -0.601
C -0.385 -0.523 -1.463
O -0.297 0.730 -2.048
C 0.440 0.698 1.095
C 1.169 -0.170 0.356
C 2.586 -0.500 0.696
O 0.802 -0.854 -0.752
H -1.226 1.970 1.576
H -2.899 0.945 0.241
H -2.482 -0.868 -1.269
H -1.513 -1.577 0.017
H -0.383 -1.246 -2.273
H -0.595 1.378 -1.397
H 0.991 1.149 1.908
H 2.891 -0.014 1.616
H 2.695 -1.579 0.810
H 3.244 -0.188 -0.114

Changing bonds at start, saddle and product (Å; atoms numbered as listed): C6–H15 1.09, 1.37, 2.78; C4–O9 3.20, 1.90, 1.42; O5–H15 2.52, 1.25, 0.97


C=C(N=C=C(N)Cl)NN → C/C(N=C=C([NH-])Cl)=[NH+]/N ([1,6] hydrogen shift)

Start (Å)
C -1.874 0.609 0.466
C -0.610 1.027 0.602
N 0.471 0.134 0.837
C 0.604 -0.888 0.176
C 0.865 -1.987 -0.495
N 0.304 -3.223 -0.157
Cl 1.965 -1.841 -1.857
N -0.206 2.357 0.684
N 0.923 2.738 -0.092
H -2.673 1.319 0.319
H -2.117 -0.437 0.573
H 1.009 -3.898 0.106
H -0.258 -3.605 -0.904
H -0.964 2.995 0.503
H 1.750 2.495 0.435
H 0.950 2.211 -0.960

Saddle point (Å), 37.3 kcal/mol above the start
C -1.572 -0.237 0.640
C -0.396 0.539 0.690
N 0.703 0.098 1.448
C 1.271 -0.837 0.756
C 0.922 -1.472 -0.438
N -0.186 -2.167 -0.563
Cl 2.104 -1.366 -1.717
N -0.217 1.628 -0.057
N 1.005 2.293 -0.226
H -2.429 0.226 0.159
H -1.794 -0.757 1.564
H -0.250 -2.769 -1.372
H -1.080 -1.321 -0.078
H -0.966 1.961 -0.636
H 1.353 2.545 0.691
H 1.673 1.641 -0.625

Product (Å), 1.8 kcal/mol from the start
C -2.121 0.386 0.885
C -0.689 0.566 0.503
N 0.114 -0.412 0.407
C 1.036 -1.241 0.568
C 1.390 -2.060 -0.603
N 1.070 -3.260 -0.777
Cl 2.468 -1.140 -1.690
N -0.249 1.866 0.298
N 1.048 2.091 -0.205
H -2.776 0.858 0.152
H -2.305 0.850 1.853
H 1.453 -3.651 -1.631
H -2.361 -0.671 0.941
H -0.927 2.453 -0.161
H 1.694 2.013 0.567
H 1.293 1.363 -0.873

Bond lengths, start to saddle to product (Å; atoms in order): N6–H13 1.01, 1.32, 4.63; C1–H13 4.72, 1.39, 1.08